Calculated start, saddle point and product (electronic energies, gas phase; ±3 kJ/mol)

CC1C(S)C[NH+]1[c-]1cnnc1 → C[C@H]1[C@H](S)CN1C1C=NN=C1 ([1,2] hydrogen shift)

Reactant (Å):
C -0.36 -0.58 -2.56
N -1.53 -0.29 -3.13
N -2.48 -0.20 -2.17
C -1.90 -0.42 -0.98
C -0.55 -0.69 -1.18
H 0.55 -0.70 -3.14
H -2.49 -0.40 -0.07
C 0.81 1.70 -0.21
C 1.01 0.42 0.53
N 0.49 -0.86 -0.19
C 0.02 -1.36 1.16
C 0.12 0.06 1.72
S 0.81 0.14 3.38
H 1.07 2.53 0.45
H -0.23 1.81 -0.52
H 1.44 1.76 -1.10
H 2.06 0.23 0.77
H 1.24 -1.42 -0.59
H -0.96 -1.83 1.10
H 0.76 -2.04 1.58
H -0.83 0.58 1.68
H 0.50 1.42 3.62

Transition state (Å), 186 kJ/mol above it:
C -0.17 -0.47 -2.49
N -1.26 -0.39 -3.22
N -2.35 -0.62 -2.39
C -1.93 -0.83 -1.16
C -0.51 -0.80 -1.14
H 0.81 -0.35 -2.91
H -2.63 -1.05 -0.37
C 0.66 1.72 -0.25
C 1.03 0.49 0.52
N 0.46 -0.81 -0.02
C -0.07 -1.19 1.32
C 0.26 0.22 1.84
S 1.16 0.22 3.40
H 0.94 2.60 0.33
H -0.42 1.76 -0.44
H 1.17 1.76 -1.21
H 2.11 0.38 0.65
H 0.39 -1.71 -0.92
H -1.12 -1.47 1.32
H 0.53 -1.98 1.77
H -0.62 0.84 1.91
H 1.10 1.54 3.62

Product (Å), at -35 kJ/mol:
C 0.69 -0.71 -2.34
N -0.08 -0.28 -3.27
N -1.45 -0.35 -2.78
C -1.43 -0.80 -1.58
C -0.04 -1.16 -1.11
H 1.76 -0.75 -2.48
H -2.34 -0.94 -1.03
C -0.50 1.66 -0.03
C 0.58 0.74 0.50
N 0.51 -0.70 0.13
C -0.14 -1.05 1.40
C 0.34 0.31 1.97
S 1.80 0.09 3.00
H -0.39 2.64 0.44
H -1.50 1.28 0.21
H -0.43 1.78 -1.11
H 1.57 1.16 0.31
H 0.01 -2.26 -1.10
H -1.23 -1.10 1.35
H 0.25 -1.95 1.87
H -0.42 0.88 2.50
H 1.99 1.38 3.27

Bond lengths, start to saddle to product (Å; atoms in order): N10-H18 1.02, 1.27, 2.05; C5-H18 2.01, 1.29, 1.10


CC#CC(F)CCC → CC#C/C=C/CC.F (loss of hydrogen fluoride)

Reactant (Å):
C -0.94 -3.75 1.50
C -0.54 -2.54 0.80
C -0.21 -1.54 0.20
C 0.15 -0.33 -0.53
F 1.53 -0.34 -0.76
C -0.23 0.94 0.21
C -0.15 2.21 -0.62
C 1.26 2.62 -1.03
H -1.98 -3.98 1.30
H -0.34 -4.60 1.17
H -0.81 -3.64 2.58
H -0.31 -0.35 -1.52
H -1.26 0.79 0.57
H 0.40 1.01 1.10
H -0.78 2.09 -1.51
H -0.60 3.02 -0.04
H 1.71 1.89 -1.70
H 1.24 3.58 -1.54
H 1.91 2.71 -0.16

Transition state (Å), 247 kJ/mol above it:
C -0.83 -3.86 1.22
C -0.43 -2.54 0.74
C -0.08 -1.45 0.35
C 0.27 -0.18 -0.16
F 1.85 0.27 0.99
C -0.38 1.00 0.27
C -0.40 2.25 -0.59
C 0.83 2.42 -1.47
H -1.86 -4.06 0.95
H -0.20 -4.63 0.80
H -0.75 -3.89 2.30
H 0.94 -0.16 -1.00
H -1.22 0.85 0.93
H 0.68 0.99 0.96
H -1.30 2.25 -1.21
H -0.49 3.11 0.07
H 0.87 1.67 -2.26
H 0.81 3.40 -1.96
H 1.74 2.35 -0.89

Product (Å), at 11 kJ/mol:
C -0.69 -3.89 1.35
C -0.45 -2.59 0.74
C -0.25 -1.50 0.25
C 0.03 -0.23 -0.35
F 1.86 1.29 1.71
C -0.67 0.88 -0.07
C -0.42 2.23 -0.67
C 0.76 2.31 -1.63
H -1.71 -4.22 1.14
H -0.00 -4.63 0.95
H -0.56 -3.84 2.42
H 0.85 -0.20 -1.06
H -1.49 0.81 0.63
H 1.19 0.86 1.24
H -1.33 2.55 -1.18
H -0.28 2.94 0.15
H 0.62 1.66 -2.48
H 0.88 3.33 -2.00
H 1.69 2.03 -1.13

Changing bonds at start, saddle and product (Å; atoms numbered as listed): C4-F5 1.40, 2.00, 3.15; C6-H14 1.09, 1.26, 2.28; F5-H14 2.56, 1.37, 0.93